Loss of hydrogen, calculated (electronic energies, gas phase; products apart; closed-shell steps only)

barrier, reaction energy in kcal/mol
[SiH3]CO[SiH3] → C1O[SiH2][SiH2]1.[H][H]: 70.9 ± 0.3, 27.8 ± 0.3
C/[N+]([O-])=C/[SiH3] → C=[N+]([O-])C=[SiH2].[H][H]: 80.7 ± 0.4, 63.9 ± 0.4
FC(F)(F)O[SiH2]OCBr → FC(F)(F)O[Si@@H]1O[C@@H]1Br.[H][H]: 83.9 ± 0.7, 51.5 ± 0.7
C[C@@H]1/C(=C(/N)F)NS[C@@H]1C → C[C@@H]1C(C(=N)F)=NS[C@@H]1C.[H][H]: 64.7 ± 0.7, 13.6 ± 0.7
NC(=O)CO[SiH3] → O=C1CO[SiH2]N1.[H][H]: 54.1 ± 0.5, -2.4 ± 0.4
FCO[SiH3] → FC1O[SiH2]1.[H][H]: 90.5 ± 0.3, 51.8 ± 0.3
C=CCO[SiH3] → C1=C[SiH2]OC1.[H][H]: 69.9 ± 0.4, 7.7 ± 0.3